Isomers by computed energy, kJ/mol (electronic energies, gas phase; best shapes found; machine-learned potential, ±3 kJ/mol)

isomer,energy
C=NOC(=O)CB(O)O,0
O=C1CB(O)OCNO1,3
C=NOC(=C)OB(O)O,4

isomer,energy
C=C=C(C)C1=C[SiH2]1,0
C=C1C(C)=C2[SiH2]C12,73
CC1=C2[C@@H]3[SiH2]C[C@@]123,100

isomer,energy
CC(=O)CC(F)B(O)O,0
O=CCCC(F)B(O)O,22
OC/C=C\C(F)B(O)O,70
OC/C=C/C(F)B(O)O,83
OB(O)[C@@H](F)C[C@H]1CO1,111

isomer,energy
C=NOC(=O)CF,0
O=C1CN(CF)O1,1
C=NO/C(O)=C\F,100

isomer,energy
C#CC(C)(CC)/C(C)=C/S,0
C#C[C@@](C)(CC)[C@H](C)C=S,5
C=C1[C@@](C)(C=S)[C@]1(C)CC,7

isomer,energy
O=CC(F)CCl,0
O=CC(Cl)CF,3
O/C=C(/F)CCl,38
F[C@@H]1O[C@@H]1CCl,61

isomer,energy
N#CCC(F)OC(F)(F)F,0
N#CC(F)COC(F)(F)F,47
FC1(COC(F)(F)F)C=N1,179

isomer,energy
CC(=S)OCC(C)(Br)C(N)=S,0
C[C@@H]1OC[C@@](C)(Br)C(=N)SS1,43
C[C@H](OC[C@@](C)(Br)C#N)SS,54
C[C@H](OC[C@@H](C)Br)SSC#N,58

isomer,energy
C=C(C)C(Cl)(C=O)CC,0
C=C(CC=O)C(Cl)CC,2
C=C1C[C@@H](O)[C@]1(Cl)CC,45

isomer,energy
C[C@H]1NC(=O)C[C@@H]1F,0
C[C@H](F)[C@@H](C)N=C=O,41
C[C@H]1N=C(O)C[C@@H]1F,46